Addition: 10 computed examples (gas phase, electronic energies; relative to separate molecules; closed-shell steps only; machine-learned potential)

(barrier; kJ/mol)
CC/N=C1\NS1.O=CC1SC1=O | CC/N=C1/SN1[C@@H](O)[C@@H]1SC1=O | 136 ± 4
C/C(=C\N)N=O.C1=NCCN1 | C[C@@H](N=O)[C@@H](N)N1C=NCC1 | 185 ± 4
C#Cc1nson(N=O)s1.O=C1C2CCN12 | O=NN1OSNC(=C=C[C@@H]2C[C@@H]3C(=O)N23)S1 | 283 ± 5
FC(S)Br.O=C(Br)OCO | OCO[C@@](O)(Br)S[C@@H](F)Br | 165 ± 3
C/C=C(\Cl)CO.N#CN1CCS1 | C=CC(Cl)(CO)C(=N)N1CCS1 | 162 ± 4
C=NC=C=NN.SC1CONS1 | C/N=C\C(=N/N)C1(S)CONS1 | 180 ± 9
C=C(N)[SiH3].O=C(S)C(O)F | C[C@@](N)([SiH3])OC(=S)[C@@H](O)F | 25 ± 3
OCCC(=S)Br.SC1CN=C1Cl | S=C(Br)CCO[C@@]1(Cl)NC[C@@H]1S | 182 ± 4
C=C(C)C.NCC1CNC1 | CC(C)(C)C1(CN)CNC1 | 364 ± 3
C/N=C(/O)ON.CC1=CCC1S | CC1=C(S)C[C@@H]1N(C)[C@@H](O)ON | 210 ± 4